Calculated reaction path (electronic energies, gas phase; machine-learned potential, ±3 kJ/mol)

CCN1CC1(F)Cl → CC/N=C(/F)CCl

Start (Å)
C -1.422 1.344 0.122
C -0.410 0.403 0.741
N -0.121 -0.680 -0.192
C 0.963 -0.478 -1.188
C 1.053 -1.440 -0.084
F 0.918 -2.762 -0.308
Cl 2.188 -1.190 1.224
H -1.663 2.150 0.812
H -2.336 0.810 -0.129
H -1.025 1.787 -0.790
H -0.807 -0.050 1.648
H 0.502 0.943 1.013
H 0.741 -0.826 -2.185
H 1.563 0.420 -1.097

Saddle point (Å), 214 kJ/mol above the start
C -1.458 1.301 0.144
C -0.511 0.353 0.861
N -0.453 -0.931 0.194
C 1.288 -0.460 -1.229
C 0.701 -1.354 -0.326
F 0.733 -2.638 -0.637
Cl 2.435 -1.164 1.009
H -1.585 2.213 0.725
H -2.430 0.834 0.004
H -1.064 1.567 -0.837
H -0.906 0.130 1.856
H 0.482 0.788 1.005
H 1.583 -0.792 -2.215
H 1.326 0.584 -0.967

Product (Å), -85 kJ/mol from the start
C -1.571 1.214 0.074
C -0.641 0.333 0.892
N -0.556 -0.992 0.297
C 1.655 -0.510 -0.766
C 0.442 -1.299 -0.386
F 0.495 -2.536 -0.906
Cl 2.988 -0.831 0.376
H -1.721 2.170 0.571
H -2.536 0.729 -0.053
H -1.153 1.403 -0.916
H -1.051 0.198 1.891
H 0.336 0.808 1.008
H 1.995 -0.808 -1.753
H 1.457 0.554 -0.743

Changing bonds at start, saddle and product (Å; atoms numbered as listed): N3–C4 1.49, 2.30, 2.50; C5–Cl7 1.75, 2.20, 2.70; C4–Cl7 2.80, 2.61, 1.78


C#CCOP(=O)(O)OC → C=C=COP(=O)(O)OC ([3,3] sigmatropic shift)

Start (Å)
C 1.866 0.759 -0.680
O 1.793 0.317 0.685
P 0.654 -0.701 1.039
O 0.599 -1.917 0.239
O 0.866 -0.899 2.587
O -0.653 0.182 1.001
C -1.842 -0.312 0.368
C -2.033 0.334 -0.926
C -2.183 0.871 -1.994
H 2.738 1.399 -0.747
H 0.971 1.324 -0.932
H 1.970 -0.096 -1.344
H 1.453 -1.636 2.773
H -1.770 -1.391 0.238
H -2.668 -0.079 1.033
H -2.320 1.343 -2.936

Saddle point (Å), 159 kJ/mol above the start
C 2.305 1.053 -0.337
O 1.881 -0.019 0.521
P 0.384 -0.466 0.467
O 0.044 -0.904 -0.943
O 0.345 -1.687 1.461
O -0.499 0.614 1.043
C -2.239 0.499 0.624
C -2.441 -0.263 -0.516
C -1.683 -0.912 -1.296
H 3.255 1.400 0.052
H 1.580 1.864 -0.316
H 2.423 0.682 -1.352
H 0.671 -2.497 1.062
H -2.570 0.087 1.568
H -2.375 1.569 0.540
H -1.647 -1.521 -2.171

Product (Å), +5 kJ/mol from the start
C 2.739 0.832 -0.471
O 2.121 -0.174 0.349
P 0.577 -0.061 0.601
O 0.032 -0.654 -0.780
O 0.320 -1.182 1.675
O 0.053 1.236 0.978
C -3.276 -0.023 0.505
C -2.296 -0.345 -0.294
C -1.320 -0.633 -1.113
H 3.809 0.688 -0.379
H 2.457 1.820 -0.118
H 2.433 0.702 -1.507
H 0.634 -2.049 1.405
H -3.786 -0.770 1.099
H -3.589 1.007 0.604
H -1.471 -0.898 -2.146

Bond lengths, start to saddle to product (Å; atoms in order): O6–C7 1.43, 1.79, 3.59; O4–C9 4.53, 1.76, 1.39